[R]c1ccc(C)[nH]1 ([1,5] hydrogen shift): calculated barriers for 6 substituents R (gas phase, electronic energies; lowest routes found; machine-learned potential, ±2 kJ/mol)

R = hydroxymethyl: Cc1ccc(CO)[nH]1 → CC1=NC(CO)C=C1

| R | barrier relative to R = H (kJ/mol) | reaction energy (kJ/mol) |
|---|---|---|
| H | 0 | 50 |
| 4-aminophenyl | 4 | 72 |
| fluoromethyl | 8 | 52 |
| trifluoromethyl | 9 | 52 |
| hydroxymethyl | 13 | 52 |
| methoxy | 17 | 58 |
(R = H: 202 kJ/mol)